Isomers by computed energy, kcal/mol (gas phase, electronic energies; best shapes found; from a machine-learned potential, ±0.6 kcal/mol)

CC1CC=C(C(=N)Cl)C1  0.0
CC1=CC=C(C(N)Cl)C1  0.5
C[C@@H]1C=C[C@@H](C(=N)Cl)C1  1.1
C[C@@H]1C=C[C@H](C(=N)Cl)C1  1.3
CC1C=C/C(=C(\N)Cl)C1  3.9
N[C@@H](Cl)C1=C[C@H]2C[C@H]2C1  13.2
CC(C)=CC=C=C(N)Cl  35.3